Calculated barriers (gas phase, no zero-point energy; relative to separate molecules; closed-shell steps only; from a machine-learned potential)

reactant: C#N.C=Cc1ccc(F)cc1
product: FC1=CC2N=CCC=C2C=C1
barrier: 33.0 ± 0.8 kcal/mol

reactant: C#N.C=Cc1ccc(F)cc1
product: FC1=CC2C=NCC=C2C=C1
barrier: 38.5 ± 0.8 kcal/mol

reactant: C#N.C=Cc1ccc(F)cc1
product: C=C[C@]12C=C[C@](F)(C=C1)N=C2
barrier: 44.8 ± 0.8 kcal/mol

reactant: C#N.C=Cc1ccc(F)cc1
product: C=CC1=C[C@@H]2N=C[C@H]1C=C2F
barrier: 45.3 ± 0.8 kcal/mol

reactant: C#N.C=Cc1ccc(F)cc1
product: N#CC/C=C1/C=CC(F)=CC1
barrier: 45.3 ± 0.8 kcal/mol

reactant: C#N.C=Cc1ccc(F)cc1
product: C=C[C@]12C=C[C@](F)(C=C1)C=N2
barrier: 45.5 ± 0.8 kcal/mol

reactant: C#N.C=Cc1ccc(F)cc1
product: C=CC1=C[C@@H]2C=N[C@H]1C=C2F
barrier: 47.3 ± 0.8 kcal/mol

reactant: C#N.C=Cc1ccc(F)cc1
product: C/C=C1/C=CC(F)=CC1C#N
barrier: 50.6 ± 0.8 kcal/mol

---

reactant: C#N.C=CCC#N
product: N#C/C=C/CC=N
barrier: 34.6 ± 0.5 kcal/mol

reactant: C#N.C=CCC#N
product: C=NC/C=C/C#N
barrier: 44.0 ± 0.5 kcal/mol

reactant: C#N.C=CCC#N
product: C=CC=C=NC=N
barrier: 47.1 ± 0.5 kcal/mol

reactant: C#N.C=CCC#N
product: C=CC/N=C\C#N
barrier: 55.4 ± 0.5 kcal/mol

reactant: C#N.C=CCC#N
product: C=C(C=N)CC#N
barrier: 94.4 ± 0.5 kcal/mol

---

reactant: C#N.C=CNC(C)=O
product: CC(=O)/N=C\CC=N
barrier: 40.9 ± 0.6 kcal/mol

reactant: C#N.C=CNC(C)=O
product: C=CNC(C)(O)C#N
barrier: 44.0 ± 0.6 kcal/mol

reactant: C#N.C=CNC(C)=O
product: C=C/N=C(/C)OC=N
barrier: 51.0 ± 0.6 kcal/mol

reactant: C#N.C=CNC(C)=O
product: C=NC/C=N\C(C)=O
barrier: 56.6 ± 0.6 kcal/mol

---

reactant: C#N.C=CC(F)(F)F
product: F/C=N\CC=C(F)F
barrier: 64.4 ± 0.6 kcal/mol

reactant: C#N.C=CC(F)(F)F
product: N=C/C=C/C(F)(F)F
barrier: 65.7 ± 0.6 kcal/mol

reactant: C#N.C=CC(F)(F)F
product: FC(F)(F)C1CC=N1
barrier: 71.6 ± 2.1 kcal/mol

reactant: C#N.C=CC(F)(F)F
product: FC(F)(F)C1C=NC1
barrier: 75.6 ± 0.6 kcal/mol

reactant: C#N.C=CC(F)(F)F
product: N#CCCC(F)(F)F
barrier: 79.1 ± 0.6 kcal/mol

reactant: C#N.C=CC(F)(F)F
product: C=C(C=N)C(F)(F)F
barrier: 93.1 ± 0.6 kcal/mol

---

reactant: C#N.C=CC(C)(C)C
product: [C-]#[N+]C(C)C(C)(C)C
barrier: 61.0 ± 0.6 kcal/mol

reactant: C#N.C=CC(C)(C)C
product: C/N=C\CC=C(C)C
barrier: 79.0 ± 0.6 kcal/mol

reactant: C#N.C=CC(C)(C)C
product: C=CC(C)(C)CC=N
barrier: 94.2 ± 0.6 kcal/mol

---

reactant: C#N.C=C
product: C=CC=N
barrier: 65.2 ± 0.3 kcal/mol

reactant: C#N.C=C
product: CCC#N
barrier: 65.4 ± 0.3 kcal/mol

reactant: C#N.C=C
product: C1=NCC1
barrier: 78.4 ± 0.4 kcal/mol

reactant: C#N.C=C
product: C=CC#N.[H][H]
barrier: 121.7 ± 0.4 kcal/mol

---

reactant: C#N.C=CCCO
product: N=CC/C=C/CO
barrier: 37.4 ± 0.5 kcal/mol

reactant: C#N.C=CCCO
product: N=CC/C=C\CO
barrier: 38.0 ± 0.5 kcal/mol

reactant: C#N.C=CCCO
product: C=NC/C=C/CO
barrier: 44.9 ± 0.5 kcal/mol

reactant: C#N.C=CCCO
product: C=NC/C=C\CO
barrier: 45.0 ± 0.5 kcal/mol

reactant: C#N.C=CCCO
product: C=CCCOC=N
barrier: 54.0 ± 0.5 kcal/mol

reactant: C#N.C=CCCO
product: [C-]#[N+]C(C)CCO
barrier: 62.7 ± 0.5 kcal/mol

---

reactant: C#N.C=COC(F)(F)F
product: [C-]#[N+]C(C)OC(F)(F)F
barrier: 59.7 ± 0.6 kcal/mol

reactant: C#N.C=COC(F)(F)F
product: N#CCCOC(F)(F)F
barrier: 80.8 ± 0.7 kcal/mol

reactant: C#N.C=COC(F)(F)F
product: O=CC/C=N\C(F)(F)F
barrier: 84.8 ± 2.1 kcal/mol

reactant: C#N.C=COC(F)(F)F
product: O=CC/N=C\C(F)(F)F
barrier: 91.6 ± 2.1 kcal/mol

reactant: C#N.C=COC(F)(F)F
product: N=C/C=C/OC(F)(F)F
barrier: 91.6 ± 0.6 kcal/mol